Loss of water: 6 computed examples (gas phase, no zero-point energy; products apart; closed-shell steps only)

barrier, reaction energy in kcal/mol
C/C(O)=N/C=C\O | CC#[N+]/C=C\[O-].O | 38.1 ± 0.5 | 42.7 ± 0.5
CC(O)N(C)C | C=CN(C)C.O | 51.2 ± 0.5 | 13.8 ± 0.4
OCCc1ccncc1 | C=Cc1ccncc1.O | 67.4 ± 0.6 | 10.9 ± 0.6
C=CCCC(O)c1ccc(N)cc1 | C=CC/C=C/c1ccc(N)cc1.O | 69.0 ± 0.9 | 10.6 ± 0.9
CC(=O)C(O)CCCl | CC(=O)/C=C/CCl.O | 74.9 ± 0.6 | 14.5 ± 0.6
O=CCC(O)CF | O.O=CC/C=C\F | 79.1 ± 0.5 | 15.6 ± 0.5